Addition: 10 computed examples (electronic energies, gas phase; relative to the pair in contact; closed-shell steps only; from a machine-learned potential)

barrier, reaction energy in kJ/mol
CC#[O+].COC(=O)OCc1cccs1 | C/[O+]=C(/OCc1cccs1)OC(C)=O | 10 ± 4 | -28 ± 4
C=CCOC(=O)OC.[CH2-]C#N | C=CCOC([O-])(CC#N)OC | 20 ± 3 | -69 ± 3
COC(=O)OCc1ccncc1.[C-]#N | COC(=O)OCC1=C[CH-]N=CC1C#N | 111 ± 4 | +75 ± 4
CC#[O+].COC(=O)OC[SiH3] | C/[O+]=C(/OC[SiH3])OC(C)=O | 4 ± 3 | -42 ± 3
COC(=O)OCC(C)(C)C.[CH2-]C#N | COC([O-])(CC#N)OCC(C)(C)C | 20 ± 4 | -56 ± 4
COC(=O)OC.[BH4-] | [BH3-]OC(OC)OC | 150 ± 2 | -56 ± 2
COC(=O)OCCF.[C-]#N | COC([O-])(C#N)OCCF | 28 ± 3 | +2 ± 3
C=CCCOC(=O)OC.[C-]#N | [CH2-]C(C#N)CCOC(=O)OC | 118 ± 3 | +93 ± 3
COC(=O)OC[N+](=O)[O-].O=[N+]=O | COC(=O)O/C=[N+](/O)O[N+](=O)[O-] | 265 ± 4 | -5 ± 4
COC(=O)OCC(C)C.[C-]#N | COC([O-])(C#N)OCC(C)C | 43 ± 3 | +26 ± 3